Computed reactant, transition state and product (gas phase, electronic energies; from a machine-learned potential, ±0.03 eV)

CC(=O)c1ccc(O)s1 → CC(=O)C1=CCC(=O)S1 ([1,3] hydrogen shift)

Start (Å)
C -0.1 -0.8 0.3
C -1.4 -1.0 0.9
C -2.1 0.2 0.8
S -1.3 1.5 0.0
C 0.1 0.5 -0.2
O -3.4 0.4 1.3
C 1.2 1.1 -0.9
C 2.4 0.2 -1.0
O 1.2 2.2 -1.3
H 0.6 -1.5 0.3
H -1.7 -1.9 1.3
H -3.7 -0.4 1.7
H 3.2 0.7 -1.6
H 2.8 -0.1 -0.1
H 2.2 -0.7 -1.6

Saddle point (Å), 2.90 eV above the start
C -0.2 -0.7 0.3
C -1.6 -0.9 0.8
C -2.3 0.3 0.7
S -1.4 1.5 -0.2
C -0.0 0.5 -0.2
O -3.3 0.4 1.4
C 1.2 1.0 -0.8
C 2.4 0.2 -0.8
O 1.2 2.1 -1.3
H 0.5 -1.5 0.4
H -2.1 -1.8 0.6
H -2.6 -0.6 1.9
H 3.2 0.7 -1.3
H 2.7 -0.1 0.2
H 2.2 -0.8 -1.4

Product (Å), -0.05 eV from the start
C -0.3 -0.7 0.4
C -1.6 -0.9 0.9
C -2.4 0.4 0.7
S -1.5 1.6 -0.2
C -0.1 0.5 -0.2
O -3.6 0.5 1.0
C 1.2 1.0 -0.8
C 2.4 0.1 -0.8
O 1.2 2.1 -1.3
H 0.5 -1.4 0.4
H -2.1 -1.7 0.5
H -1.6 -1.1 2.0
H 3.2 0.6 -1.3
H 2.7 -0.1 0.2
H 2.1 -0.8 -1.4

Changing bonds at start, saddle and product (Å; atoms numbered as listed): O6-H12 0.96, 1.36, 2.74; C2-H12 2.53, 1.46, 1.09


CC#CC(CC)(NN)OC → CC#C/C(CC)=N/N.CO (loss of methanol)

Start (Å)
C 3.8 0.9 -0.5
C 2.4 0.7 -0.3
C 1.2 0.5 -0.2
C -0.3 0.3 0.0
C -0.5 -0.7 1.1
C 0.2 -2.1 0.9
N -0.8 1.6 0.5
N -2.2 1.6 0.6
O -0.8 -0.1 -1.3
C -2.0 -0.8 -1.3
H 4.0 1.3 -1.5
H 4.3 -0.1 -0.4
H 4.2 1.5 0.3
H -1.6 -0.9 1.2
H -0.2 -0.3 2.0
H -0.1 -2.5 -0.1
H 1.2 -1.9 0.9
H -0.1 -2.8 1.6
H -0.4 2.3 -0.2
H -2.4 2.3 1.3
H -2.6 1.9 -0.3
H -2.2 -0.9 -2.4
H -2.8 -0.3 -0.8
H -1.9 -1.8 -0.9

Saddle point (Å), 2.25 eV above the start
C 3.8 0.7 -0.5
C 2.4 0.6 -0.2
C 1.2 0.6 0.0
C -0.2 0.5 0.3
C -0.6 -0.6 1.3
C 0.1 -1.9 1.1
N -0.8 1.7 0.2
N -2.1 1.7 0.7
O -0.8 0.1 -1.5
C -1.9 -0.7 -1.7
H 4.0 1.1 -1.5
H 4.3 -0.3 -0.5
H 4.4 1.3 0.2
H -1.7 -0.7 1.1
H -0.5 -0.2 2.3
H 0.1 -2.2 0.0
H 1.2 -1.8 1.3
H -0.3 -2.7 1.7
H -0.9 1.3 -1.0
H -2.1 1.8 1.7
H -2.6 2.5 0.4
H -2.2 -0.8 -2.8
H -2.8 -0.4 -1.1
H -1.7 -1.8 -1.4

Product (Å), -0.25 eV from the start
C 3.2 -0.7 -1.0
C 2.0 -0.4 -0.4
C 0.9 -0.0 0.2
C -0.3 0.3 0.8
C -0.7 -0.5 2.0
C 0.1 -1.8 2.3
N -0.9 1.3 0.4
N -2.2 1.6 1.0
O -0.7 2.0 -2.5
C -1.1 0.7 -2.9
H 3.1 -0.6 -2.1
H 3.4 -1.8 -0.8
H 4.0 -0.1 -0.7
H -1.8 -0.8 1.8
H -0.8 0.1 2.9
H 0.1 -2.4 1.4
H 1.1 -1.5 2.5
H -0.3 -2.3 3.2
H -0.7 1.9 -1.5
H -2.2 1.4 2.0
H -2.4 2.5 0.8
H -1.3 0.7 -4.0
H -2.1 0.4 -2.5
H -0.4 -0.1 -2.7

Bond lengths, start to saddle to product (Å; atoms in order): C4-O9 1.44, 2.02, 3.72; N7-H19 1.01, 1.20, 2.00; O9-H19 2.63, 1.38, 0.97


SC1=C2CCCC1CC2 → S=C1[C@@H]2CCC[C@H]1CC2 ([1,3] hydrogen shift)

Start (Å)
S -0.9 -0.7 -2.6
C 0.2 -0.2 -1.4
C 0.1 1.0 -0.7
C -1.2 1.2 -0.1
C -1.3 0.0 1.0
C -0.6 -1.3 0.5
C 0.7 -1.2 -0.4
C 1.8 -0.4 0.4
C 1.3 1.0 0.3
H -1.3 0.5 -3.1
H -2.0 1.1 -0.8
H -1.4 2.2 0.5
H -0.7 0.4 1.9
H -2.3 -0.2 1.3
H -1.4 -1.9 -0.1
H -0.4 -1.9 1.4
H 1.0 -2.2 -0.7
H 2.7 -0.6 -0.1
H 1.9 -0.8 1.4
H 1.0 1.4 1.3
H 2.1 1.7 -0.1

Saddle point (Å), 1.23 eV above the start
S -0.7 -0.5 -2.9
C 0.1 -0.3 -1.4
C 0.0 1.0 -0.9
C -1.3 1.0 -0.1
C -1.2 -0.0 1.1
C -0.7 -1.4 0.6
C 0.6 -1.2 -0.3
C 1.7 -0.4 0.4
C 1.2 1.1 0.1
H -0.6 1.0 -2.4
H -2.1 0.8 -0.7
H -1.5 2.0 0.4
H -0.6 0.3 1.9
H -2.2 -0.2 1.5
H -1.4 -1.9 -0.0
H -0.4 -2.0 1.4
H 1.0 -2.2 -0.6
H 2.6 -0.6 -0.1
H 1.7 -0.6 1.4
H 1.0 1.7 1.0
H 2.0 1.7 -0.4

Product (Å), -2.00 eV from the start
S -0.3 -0.8 -3.0
C 0.0 -0.4 -1.5
C -0.1 1.0 -0.9
C -1.3 1.0 0.0
C -1.2 -0.1 1.1
C -0.7 -1.4 0.6
C 0.5 -1.2 -0.4
C 1.6 -0.4 0.3
C 1.2 1.1 -0.1
H -0.2 1.8 -1.7
H -2.2 0.8 -0.6
H -1.5 2.0 0.4
H -0.5 0.3 1.9
H -2.2 -0.2 1.6
H -1.5 -1.9 0.0
H -0.4 -2.1 1.4
H 0.8 -2.2 -0.7
H 2.6 -0.6 -0.1
H 1.7 -0.5 1.4
H 1.1 1.7 0.8
H 2.0 1.6 -0.6

Changing bonds at start, saddle and product (Å; atoms numbered as listed): S1-H10 1.34, 1.59, 2.94; C3-H10 2.80, 1.67, 1.09